Hydrogen shift, calculated barrier (gas phase, electronic energies; closed-shell steps only; ±0.8 kcal/mol)

(barrier; kcal/mol)
CN1CCOC=C1CO → C[NH+]1C[CH-]OC=C1CO: 82
FCC12CP1N2 → FCC12[CH-]P1[NH2+]2: 62
CCCC(=O)O/N=C/Cc1ccccc1 → CCCC(=O)O/N=C/C=C1/C=CC=CC1: 94
C/C=C1\BCOCC1 → C/C=C1\[BH2-]C[O+]=CC1: 49
CC(=O)O/N=C/c1ccc(N)cc1 → CC(=O)O/N=C/C1=CCC(=N)C=C1: 80
C#CC/C=N\OC(=O)Cc1ccccc1 → C#CC/C=N\OC(=O)/C=C1/C=CC=CC1: 92